Calculated reactions (electronic energies, gas phase; closed-shell steps only)

reaction, barrier (kcal/mol)
N[C@H]1SSO[C@H]1Br -> NC(C=O)S(=S)Br | 24 ± 2
N[C@H]1SSO[C@H]1Br -> N=CC(Br)OSS | 46 ± 1
N[C@H]1SSO[C@H]1Br -> NC(=S)C(Br)OS | 64 ± 1
NCC(=O)C1CO1 -> NCC(=O)CC=O | 56 ± 2
NCC(=O)C1CO1 -> O=C1CNCC1O | 56 ± 1
NCC(=O)C1CO1 -> N/C=C1\OC1CO | 63 ± 1
NCC(=O)C1CO1 -> O[C@]1([C@H]2CO2)CN1 | 65 ± 1
NCC(=O)C1CO1 -> N/C=C(/O)C1CO1 | 69 ± 1
NCC(=O)C1CO1 -> NC/C(O)=C1/CO1 | 72 ± 1
NCC(=O)C1CO1 -> NC/C(O)=C/C=O | 76 ± 2
C1=C2OC(C1)S2 -> O=CCC=C=S | 9 ± 2